Calculated reactions, lowest barriers found (gas phase, electronic energies; reactants and products apart; closed-shell steps only; from a machine-learned potential)

C1=C(c2ccccc2)C1.C=[N+](C)[O-]
1. CN1C[C@H]2C=C(C3=CC3)C=C[C@H]2O1; barrier 1.18 ± 0.04 eV, ΔE 0.13 ± 0.04 eV
2. C=C(C=O)c1ccccc1.C=NC; barrier 1.38 ± 0.04 eV, ΔE -3.06 ± 0.04 eV

* * *

NC1CC=C=C(F)C1=S
1. F[C@]12[C-]=CC[C@H]([NH2+]1)C2=S; barrier 1.52 ± 0.03 eV, ΔE 1.41 ± 0.03 eV
2. F.NC1C=CC#CC1=S; barrier 3.50 ± 0.03 eV, ΔE 0.96 ± 0.03 eV
3. NC1CC#CC(F)=C1S; barrier 3.52 ± 0.03 eV, ΔE 0.72 ± 0.03 eV

* * *

FC(F)(F)OC1=CC1.[SiH4]
1. C=C(C[SiH3])OC(F)(F)F; barrier 1.52 ± 0.09 eV, ΔE -2.98 ± 0.03 eV
2. FC(F)(F)O[C@H]1C[C@@H]1[SiH3]; barrier 1.78 ± 0.03 eV, ΔE -2.62 ± 0.03 eV
3. FC(F)(F)OC1=C([SiH3])C1.[H][H]; barrier 3.02 ± 0.03 eV, ΔE -0.12 ± 0.03 eV
4. FC(F)(F)OC1=CC1[SiH3].[H][H]; barrier 3.44 ± 0.03 eV, ΔE 0.30 ± 0.03 eV

* * *

C1=C(C2CO2)C1.c1ccncc1
1. C1=C[C@H]2N=C[C@@H]1[C@H]1C[C@@]21[C@H]1CO1; barrier 0.74 ± 0.04 eV, ΔE -1.17 ± 0.04 eV
2. C1=C[C@H]2N=C[C@@H]1[C@]1([C@H]3CO3)C[C@H]21; barrier 0.77 ± 0.04 eV, ΔE -1.22 ± 0.04 eV
3. C1=CN2C=CC1[C@]1([C@@H]3CO3)C[C@H]21; barrier 1.37 ± 0.04 eV, ΔE -0.20 ± 0.04 eV
4. C1=CCN(C2(C3CO3)C=C2)C=C1; barrier 1.93 ± 0.04 eV, ΔE 0.54 ± 0.04 eV
5. C1=CN[C@H]([C@@H]2C/C2=C2/CO2)C=C1; barrier 2.13 ± 0.04 eV, ΔE 0.02 ± 0.04 eV
6. C1=C[C@H]([C@@H]2C=C2[C@@H]2CO2)C=NC1; barrier 2.86 ± 0.04 eV, ΔE 0.33 ± 0.04 eV
7. C1=C[C@H]([C@@]2(C3=CC3)CO2)C=NC1; barrier 2.97 ± 0.04 eV, ΔE 0.31 ± 0.04 eV
8. C1=C[C@H]([C@@H]2O[C@H]2C2=CC2)C=NC1; barrier 3.01 ± 0.04 eV, ΔE 0.31 ± 0.04 eV

* * *

CC(=O)O.CC(=O)OC1=CC1
1. CC(=O)OC1(OC(C)=O)CC1; barrier 0.84 ± 0.02 eV, ΔE -1.85 ± 0.02 eV
2. C=C(O)O[C@H]1C[C@@H]1OC(C)=O; barrier 1.75 ± 0.02 eV, ΔE -0.67 ± 0.02 eV
3. C=C(OC1=CC1)OC(C)(O)O; barrier 2.04 ± 0.02 eV, ΔE 1.32 ± 0.02 eV

* * *

CCC/C(N)=C(\C#N)CS
1. CCCC(=N)C(C#N)CS; barrier 1.89 ± 0.03 eV, ΔE 0.26 ± 0.03 eV

* * *

C#CC1=CC1.CBC
1. CB(C)/C=C/C1=CC1; barrier 0.29 ± 0.03 eV, ΔE -2.25 ± 0.02 eV
2. C=CC#CCB(C)C; barrier 1.09 ± 0.02 eV, ΔE -3.00 ± 0.02 eV
3. CB(C)C=C=C1CC1; barrier 1.34 ± 0.02 eV, ΔE -2.45 ± 0.03 eV
4. C=C=C1CC1B(C)C; barrier 1.36 ± 0.03 eV, ΔE -2.33 ± 0.02 eV
5. CB/C=C(/C)C1=CC1; barrier 1.96 ± 0.02 eV, ΔE -1.89 ± 0.02 eV

* * *

C=CCC1=CC1.CBC
1. CB(C)CCCC1=CC1; barrier 0.00 ± 0.03 eV, ΔE -1.44 ± 0.03 eV
2. CB(C)[C@H]1C[C@]12C[C@@H]2C; barrier 0.83 ± 0.03 eV, ΔE -2.23 ± 0.03 eV
3. C=CCC(C)(BC)C=C; barrier 0.87 ± 0.03 eV, ΔE -2.21 ± 0.03 eV
4. C=CCC(=C)CB(C)C; barrier 1.13 ± 0.03 eV, ΔE -2.83 ± 0.03 eV

* * *

CSC1COCO1
1. CSCCOC=O; barrier 3.19 ± 0.02 eV, ΔE -0.73 ± 0.02 eV
2. COCC(=O)SC; barrier 3.37 ± 0.02 eV, ΔE -0.27 ± 0.02 eV
3. COCOCC=S; barrier 3.45 ± 0.02 eV, ΔE 0.93 ± 0.02 eV
4. C=C(OCO)SC; barrier 3.66 ± 0.02 eV, ΔE 0.29 ± 0.02 eV
5. CC1COCOS1; barrier 4.09 ± 0.02 eV, ΔE 0.18 ± 0.02 eV

* * *

FC1(N=S)COC1
1. C=[O+]C/C(F)=N\[S-]; barrier 1.66 ± 0.09 eV, ΔE 0.97 ± 0.09 eV
2. FC1(N[S-])C=[O+]C1; barrier 2.34 ± 0.09 eV, ΔE 0.81 ± 0.09 eV
3. C=C(F)N=S.C=O; barrier 2.45 ± 0.09 eV, ΔE 0.26 ± 0.09 eV
4. FC12COSN1C2; barrier 2.76 ± 0.09 eV, ΔE -0.64 ± 0.09 eV
5. FSN=C1COC1; barrier 2.87 ± 0.10 eV, ΔE -0.51 ± 0.09 eV

* * *

CC(=O)C1=CC1.Nc1ccccc1
1. CC(=O)[C@]12C[C@H]1[C@@H]1C=C[C@@]2(N)C=C1; barrier 0.63 ± 0.04 eV, ΔE -0.88 ± 0.04 eV

* * *

C=C=CN.FC1CBCO1
1. N/C=C\CB1COC(F)C1; barrier 0.00 ± 0.03 eV, ΔE -2.13 ± 0.03 eV